Isomers, calculated energies in kcal/mol (gas phase, electronic energies; best shapes found; from a machine-learned potential, ±0.7 kcal/mol)

isomer,energy
CC1(C)CCC2([BH2-][NH2+]2)C1,0
B[C@H]1C[C@H](N)CC1(C)C,14
BC(C)C(C)(C)CC=N,26
BC(CC=N)C(C)(C)C,26

isomer,energy
C[C@H]1CNC(=O)[C@@H](N)SC1,0
CC1(C)CN=C(C(N)S)O1,14
C=C(C)CNC(=O)C(N)S,14
CC1=CN[C@](O)([C@H](N)S)C1,18
C=C(C)CNC(=O)C([NH3+])[S-],26
C=C1CN[C@H]([C@@H](N)S)OC1,36

isomer,energy
CNC1=PCC(C)(C)C1Cl,0
C/N=C1/PCC(C)(C)C1Cl,9
CN1[C@H]2[C@H](Cl)C(C)(C)CP21,9
CN=C=C(Cl)C(C)(C)CP,40

isomer,energy
CSC1=C([BH-]=[NH2+])C(C)C=C1,0
CSC1=CC[C@H](C)[C@]12BN2,41
C[SH+]/[C-]=C/CC(C)C1=NB1,118

isomer,energy
CC(=O)CN1CC=C(N)C1=O,0
C#CC(N)C(=O)NCC(C)=O,38
C#C[C@H](N)C1=NC[C@@](C)(O)O1,48
C#CC(N)/C(O)=N/CC(C)=O,54

isomer,energy
C=NC(=C=O)C=N,0
C=NC(=C=N)C=O,4
C=Nc1cnoc1,6
C=NC1(C=O)C=N1,21
C1=NOC2CN=C12,49